Computed reactant, transition state and product (gas phase, no zero-point energy; from a machine-learned potential, ±3 kJ/mol)

CCP1CCCC(=N)C1 → C=C(N)CC/C=P/CC

Start (Å)
C -2.89 1.09 -0.28
C -1.39 1.35 -0.12
P -0.62 0.31 1.19
C 1.15 0.86 1.03
C 2.09 -0.34 1.02
C 1.98 -1.10 -0.31
C 0.56 -1.18 -0.81
N 0.20 -1.06 -2.02
C -0.47 -1.31 0.26
H -3.42 1.23 0.67
H -3.07 0.07 -0.62
H -3.32 1.76 -1.01
H -0.88 1.19 -1.07
H -1.22 2.38 0.18
H 1.27 1.43 0.10
H 1.37 1.53 1.86
H 1.84 -1.01 1.85
H 3.12 -0.03 1.17
H 2.59 -0.60 -1.08
H 2.38 -2.11 -0.20
H 1.01 -0.91 -2.62
H -1.44 -1.56 -0.16
H -0.20 -2.08 0.99

Saddle point (Å), 231 kJ/mol above the start
C -3.06 1.10 0.38
C -1.59 1.40 0.14
P -0.49 0.21 1.03
C 1.11 0.81 0.62
C 2.18 -0.20 0.81
C 2.02 -1.54 -0.15
C 0.79 -1.33 -0.92
N 0.84 -0.26 -1.78
C -0.45 -1.42 -0.19
H -3.30 1.14 1.44
H -3.32 0.10 0.03
H -3.70 1.81 -0.14
H -1.35 1.37 -0.92
H -1.33 2.39 0.51
H 0.82 0.59 -1.06
H 1.33 1.86 0.54
H 2.14 -0.62 1.81
H 3.17 0.23 0.66
H 2.90 -1.58 -0.79
H 2.00 -2.42 0.49
H 1.77 -0.19 -2.18
H -1.34 -1.29 -0.80
H -0.53 -2.27 0.48

Product (Å), 112 kJ/mol from the start
C -1.72 3.14 0.44
C -0.39 2.84 1.15
P -0.29 1.07 1.68
C 0.95 0.48 0.73
C 1.45 -0.94 0.80
C 1.48 -1.67 -0.56
C 0.14 -2.13 -1.05
N -0.72 -1.11 -1.48
C -0.17 -3.43 -1.13
H -2.57 2.88 1.07
H -1.80 2.56 -0.48
H -1.80 4.19 0.19
H 0.45 3.08 0.51
H -0.31 3.46 2.05
H -1.67 -1.42 -1.62
H 1.47 1.13 0.03
H 0.86 -1.51 1.51
H 2.47 -0.91 1.18
H 1.93 -1.01 -1.31
H 2.12 -2.54 -0.46
H -0.70 -0.29 -0.89
H -1.14 -3.76 -1.47
H 0.56 -4.18 -0.87

Changing bonds at start, saddle and product (Å; atoms numbered as listed): P3-C9 1.87, 2.03, 5.31; C4-H15 1.09, 1.71, 4.00; N8-H15 3.45, 1.11, 1.01


CN(/C=C/S(C)(=O)=O)C[SiH3] → [CH2-]/[N+](C)=C\C([SiH3])S(C)(=O)=O ([1,4] shift of a group)

Start (Å)
C 0.46 -0.87 0.37
C -0.03 0.36 0.64
N -0.39 1.30 -0.26
C -1.08 2.50 0.15
C -0.32 1.04 -1.69
S 0.78 -1.92 1.70
C 2.55 -2.04 1.77
O 0.36 -1.27 2.92
O 0.29 -3.23 1.38
Si -1.81 0.07 -2.36
H 0.58 -1.30 -0.61
H -0.17 0.64 1.67
H -1.05 2.58 1.23
H -2.12 2.49 -0.17
H -0.60 3.38 -0.28
H -0.26 2.00 -2.21
H 0.61 0.51 -1.91
H 2.78 -2.74 2.58
H 2.91 -2.44 0.83
H 2.96 -1.06 1.98
H -3.04 0.75 -1.92
H -1.81 -1.32 -1.85
H -1.73 0.06 -3.83

Saddle point (Å), 134 kJ/mol above the start
C 0.12 -0.76 -0.16
C 0.20 0.57 0.43
N 0.01 1.56 -0.43
C -0.27 2.91 0.05
C -0.18 1.24 -1.76
S 0.15 -2.04 1.07
C 1.80 -1.97 1.71
O -0.74 -1.66 2.12
O 0.02 -3.30 0.40
Si -1.57 -0.72 -1.23
H 0.90 -1.00 -0.89
H 0.26 0.78 1.48
H -0.29 2.92 1.13
H -1.24 3.20 -0.33
H 0.49 3.59 -0.33
H -0.52 2.08 -2.35
H 0.60 0.64 -2.21
H 1.85 -2.75 2.47
H 2.51 -2.17 0.92
H 1.98 -1.00 2.16
H -2.49 0.33 -0.76
H -2.15 -1.97 -0.69
H -1.54 -0.99 -2.69

Product (Å), 110 kJ/mol from the start
C -0.16 -0.79 -0.26
C -0.26 0.52 0.41
N -0.03 1.64 -0.29
C -0.20 2.90 0.44
C 0.28 1.75 -1.59
S 0.24 -2.08 0.89
C 1.93 -1.78 1.30
O -0.54 -1.88 2.08
O 0.16 -3.32 0.18
Si -1.79 -1.25 -1.15
H 0.65 -0.81 -1.00
H -0.61 0.61 1.42
H -0.11 2.71 1.50
H -1.18 3.31 0.22
H 0.57 3.59 0.12
H 0.48 2.73 -1.97
H 0.31 0.88 -2.21
H 2.20 -2.54 2.04
H 2.54 -1.90 0.40
H 2.03 -0.79 1.72
H -2.32 0.01 -1.70
H -2.72 -1.81 -0.16
H -1.55 -2.20 -2.25

Changing bonds at start, saddle and product (Å; atoms numbered as listed): C5-Si10 1.90, 2.45, 3.68; C1-Si10 3.67, 2.00, 1.91


CC[C@@]1(Br)[C@H](N)[C@H](F)[C@]1(C)S → Br.C/C=C1\[C@H](N)[C@H](F)[C@]1(C)S (loss of hydrogen bromide)

Start (Å)
C -0.94 -0.96 -2.33
C -1.00 -1.05 -0.81
C 0.20 -0.44 -0.11
Br 1.78 -1.48 -0.59
C 0.48 1.09 -0.31
N 1.44 1.64 -1.23
C 0.84 1.20 1.18
F 2.21 1.10 1.34
C 0.12 -0.13 1.43
C -1.31 0.14 1.90
S 0.82 -1.26 2.65
H -1.84 -1.39 -2.77
H -0.87 0.08 -2.66
H -0.08 -1.49 -2.72
H -1.89 -0.52 -0.46
H -1.11 -2.09 -0.49
H -0.49 1.57 -0.48
H 1.18 1.43 -2.18
H 2.35 1.23 -1.06
H 0.51 2.07 1.74
H -1.29 0.53 2.91
H -1.80 0.88 1.26
H -1.91 -0.77 1.89
H 2.08 -1.22 2.19

Saddle point (Å), 204 kJ/mol above the start
C -1.20 -0.98 -2.15
C -0.82 -1.21 -0.69
C -0.16 -0.16 -0.01
Br 2.27 -1.98 -0.49
C 0.59 1.10 -0.40
N 1.62 1.19 -1.37
C 0.97 1.27 1.10
F 2.26 0.92 1.34
C -0.06 0.16 1.45
C -1.39 0.75 1.94
S 0.40 -1.18 2.56
H -1.52 -1.92 -2.60
H -2.02 -0.27 -2.23
H -0.35 -0.61 -2.71
H -1.55 -1.73 -0.07
H 0.12 -1.90 -0.68
H -0.20 1.83 -0.63
H 1.26 1.25 -2.31
H 2.22 0.36 -1.30
H 0.79 2.25 1.55
H -1.26 1.09 2.97
H -1.69 1.60 1.33
H -2.17 -0.01 1.92
H 1.40 -1.63 1.77

Product (Å), 70 kJ/mol from the start
C -1.04 -1.17 -2.20
C -0.98 -1.04 -0.71
C -0.43 -0.03 -0.04
Br 2.38 -2.54 -0.89
C 0.40 1.22 -0.37
N 1.43 1.27 -1.37
C 0.90 1.18 1.09
F 2.11 0.52 1.13
C -0.27 0.23 1.45
C -1.45 1.01 2.03
S 0.07 -1.14 2.56
H -0.55 -2.08 -2.54
H -2.08 -1.22 -2.53
H -0.58 -0.32 -2.69
H -1.42 -1.84 -0.12
H 1.17 -1.87 -0.53
H -0.26 2.07 -0.51
H 1.05 1.30 -2.30
H 2.05 0.48 -1.30
H 1.01 2.11 1.64
H -1.21 1.38 3.03
H -1.70 1.86 1.39
H -2.32 0.37 2.09
H 1.21 -1.54 1.98

Bond lengths, start to saddle to product (Å; atoms in order): C2-H16 1.09, 1.16, 2.31; C3-Br4 1.95, 3.07, 3.86; Br4-H16 2.95, 2.16, 1.43